Calculated barriers (gas phase, no zero-point energy; relative to separate molecules; closed-shell steps only; from a machine-learned potential)

reaction, barrier (kJ/mol)
O=[N+]([O-])c1ccccn1 >> O=NOc1ccccn1  235 ± 3
COC1(Cl)C=C(C)NC1 >> C=O.CC1C=C(Cl)CN1  231 ± 3
COC1(Cl)C=C(C)NC1 >> CC1=NCC(Cl)=C1.CO  251 ± 3
COC1(Cl)C=C(C)NC1 >> C=[NH+][C-](C)/C=C(\Cl)OC  325 ± 9
CC(=O)Nc1ncccc1[Si](C)(C)C >> C[C@H]1N=C2N=CC=C[C@]2([Si](C)(C)C)O1  416 ± 9
C=CC(OC)/C(C=O)=C/C >> C/C=C(C=O)/C=C/C.C=O  199 ± 2
C=CC(OC)/C(C=O)=C/C >> C=C[C@H]1OC[C@H](C)/C1=C\O  332 ± 2
C=CO.O=C(O)CC1=CCC1 >> C[C@H](O)[C@]1(CC(=O)O)C=CC1  160 ± 2
C=CO.O=C(O)CC1=CCC1 >> OCCO/C(O)=C\C1=CCC1  205 ± 2
C=CN1[C@@](C#N)(OC)[C@@]1(C)F >> C=C(F)C(C#N)(/N=C/C)OC  185 ± 3
C=CN1[C@@](C#N)(OC)[C@@]1(C)F >> CC/C=N\C(C)(F)C(=O)C#N  235 ± 3
C=CN1[C@@](C#N)(OC)[C@@]1(C)F >> C=C=NC(C)(F)C(=C=N)OC  254 ± 3
C=CN1[C@@](C#N)(OC)[C@@]1(C)F >> COC1=C=N[C@H]2CN2[C@]1(C)F  337 ± 3
CO[C@](N)(C=S)[C@@H](C)S >> CC=S.CO/C(N)=C\S  160 ± 3
CO[C@](N)(C=S)[C@@H](C)S >> C=CS.CO/C(N)=C\S  193 ± 3
CO[C@](N)(C=S)[C@@H](C)S >> COC1(N)CS[SH+][C-]1C  233 ± 3
CO[C@](N)(C=S)[C@@H](C)S >> CC(S)C(=N)C=S.CO  264 ± 3
CO[C@](N)(C=S)[C@@H](C)S >> C.COC(N)(C=S)C=S  388 ± 3
CN(C)C1=CCC1.OO >> CNC.OOC1=CCC1  192 ± 3